Computed reactions, easiest found (electronic energies, gas phase; reactants and products apart; closed-shell steps only; machine-learned potential)

reactant: COC1=NCCC1[SiH3]
product: COC1=CCC=N1.[SiH4]
barrier: 248 ± 3 kJ/mol
reaction energy: 146 ± 2 kJ/mol

reactant: COC1=NCCC1[SiH3]
product: C1=CCCN=1.CO[SiH3]
barrier: 323 ± 2 kJ/mol
reaction energy: 316 ± 9 kJ/mol

reactant: COC1=NCCC1[SiH3]
product: COC1=C([SiH3])CCN1
barrier: 368 ± 2 kJ/mol
reaction energy: 54 ± 2 kJ/mol

reactant: COC1=NCCC1[SiH3]
product: CO/C=N/CCC=[SiH2]
barrier: 394 ± 3 kJ/mol
reaction energy: 170 ± 2 kJ/mol

reactant: COC1=NCCC1[SiH3]
product: C=N/C(OC)=C(\C)[SiH3]
barrier: 419 ± 2 kJ/mol
reaction energy: 124 ± 2 kJ/mol

reactant: COC1=NCCC1[SiH3]
product: C/C=N\C(=C/[SiH3])OC
barrier: 422 ± 2 kJ/mol
reaction energy: 92 ± 2 kJ/mol

* * *

reactant: C/C=C/CS.N[SiH2]NCO
product: C[C@@H](NCO)[C@@H](CS)[SiH2]N
barrier: 162 ± 3 kJ/mol
reaction energy: 10 ± 3 kJ/mol

reactant: C/C=C/CS.N[SiH2]NCO
product: CC(CCS)OCN[SiH2]N
barrier: 225 ± 3 kJ/mol
reaction energy: -68 ± 3 kJ/mol

reactant: C/C=C/CS.N[SiH2]NCO
product: CCC(CS)OCN[SiH2]N
barrier: 234 ± 3 kJ/mol
reaction energy: -66 ± 3 kJ/mol

reactant: C/C=C/CS.N[SiH2]NCO
product: CC(CCS)N[SiH2]NCO
barrier: 245 ± 3 kJ/mol
reaction energy: -76 ± 3 kJ/mol

* * *

reactant: CC1=C(C)P(Cl)OC(C)(O)C1
product: CC(=O)C/C(C)=C(/C)P(O)Cl
barrier: 194 ± 3 kJ/mol
reaction energy: 34 ± 3 kJ/mol

reactant: CC1=C(C)P(Cl)OC(C)(O)C1
product: C/C(O)=C/C(C)=C(/C)P(O)Cl
barrier: 203 ± 3 kJ/mol
reaction energy: 59 ± 3 kJ/mol

reactant: CC1=C(C)P(Cl)OC(C)(O)C1
product: CC1=PO[C@@](C)(O)C[C@]1(C)Cl
barrier: 206 ± 3 kJ/mol
reaction energy: 85 ± 3 kJ/mol

reactant: CC1=C(C)P(Cl)OC(C)(O)C1
product: C=C(C)/C(C)=P\Cl.CC(=O)O
barrier: 247 ± 3 kJ/mol
reaction energy: 139 ± 3 kJ/mol

reactant: CC1=C(C)P(Cl)OC(C)(O)C1
product: CC1=CC(C)=C(C)P(Cl)O1.O
barrier: 285 ± 3 kJ/mol
reaction energy: 50 ± 3 kJ/mol

reactant: CC1=C(C)P(Cl)OC(C)(O)C1
product: C.CC1=C(C)P(Cl)OC(=O)C1
barrier: 367 ± 3 kJ/mol
reaction energy: 30 ± 3 kJ/mol

reactant: CC1=C(C)P(Cl)OC(C)(O)C1
product: CC(=O)OP(Cl)C(C)=C(C)C
barrier: 372 ± 3 kJ/mol
reaction energy: 8 ± 3 kJ/mol

* * *

reactant: BC1CC1=N.C=NP(C)CC
product: BC1C=C1NCNP(C)CC
barrier: 190 ± 3 kJ/mol
reaction energy: -20 ± 3 kJ/mol

* * *

reactant: C[C@@H]1OC(Cl)=N[C@@]2(C)C[C@@H]12
product: C/C=C/C/C(C)=N/C(=O)Cl
barrier: 107 ± 3 kJ/mol
reaction energy: -49 ± 3 kJ/mol

reactant: C[C@@H]1OC(Cl)=N[C@@]2(C)C[C@@H]12
product: CC1=N[C@@H](Cl)O[C@@H](C)C=C1
barrier: 248 ± 3 kJ/mol
reaction energy: 3 ± 3 kJ/mol

reactant: C[C@@H]1OC(Cl)=N[C@@]2(C)C[C@@H]12
product: C/C(=N/C(=O)Cl)[C@H]1C[C@@H]1C
barrier: 250 ± 3 kJ/mol
reaction energy: -22 ± 3 kJ/mol

reactant: C[C@@H]1OC(Cl)=N[C@@]2(C)C[C@@H]12
product: CC1=CCC(C)=NC(Cl)O1
barrier: 330 ± 9 kJ/mol
reaction energy: -12 ± 3 kJ/mol

reactant: C[C@@H]1OC(Cl)=N[C@@]2(C)C[C@@H]12
product: C=C1C[C@H]1[C@H](C)OC(=N)Cl
barrier: 334 ± 3 kJ/mol
reaction energy: 99 ± 3 kJ/mol

* * *

reactant: CC#CC(C)=S.NC1=CCC1Br
product: CC#C[C@@](C)(S)[C@H]1C[C@H](Br)C1=N
barrier: 49 ± 4 kJ/mol
reaction energy: -94 ± 4 kJ/mol

reactant: CC#CC(C)=S.NC1=CCC1Br
product: CC(S)=C=C(C)[C@@H]1C[C@@H](Br)C1=N
barrier: 56 ± 4 kJ/mol
reaction energy: -103 ± 4 kJ/mol

* * *

reactant: COC1(C)CC(C)=COO1
product: C=C(C)C=O.COC(C)=O
barrier: 45 ± 2 kJ/mol
reaction energy: -245 ± 2 kJ/mol

* * *

reactant: CC(=C=O)C=O.O=CC(F)CO
product: C=C(C=O)C(=O)[C@@H](O)[C@@H](F)CO
barrier: 182 ± 4 kJ/mol
reaction energy: -63 ± 4 kJ/mol

reactant: CC(=C=O)C=O.O=CC(F)CO
product: C/C(C=O)=C(/O)OCC(F)C=O
barrier: 190 ± 4 kJ/mol
reaction energy: -51 ± 4 kJ/mol

reactant: CC(=C=O)C=O.O=CC(F)CO
product: C[C@@H](C=O)C(=O)OC[C@H](F)C=O
barrier: 193 ± 4 kJ/mol
reaction energy: -120 ± 4 kJ/mol